F[SiH2]Cl with 7 partners: lowest computed barriers found (electronic energies, gas phase; reactants and products apart)

barrier and reaction energy in kcal/mol
borane → BCl.F[SiH3]   7.8 ± 0.3   1.2 ± 0.3
N,N-dimethylvinylamine → CN(C)C(Cl)C[SiH2]F   18.4 ± 0.6   3.7 ± 0.6
boron trifluoride → FBF.F[SiH](F)Cl   24.7 ± 0.5   -5.1 ± 0.5
cyclopentadiene → F[Si@@H](Cl)[C@@H]1C=CCC1   25.9 ± 0.6   -29.1 ± 0.6
1-methoxybutadiene → COC/C=C\C[SiH](F)Cl   29.8 ± 0.6   -25.7 ± 0.6
pyrrole → F[Si@@H](Cl)[C@H]1C=CCN1   36.4 ± 0.6   -2.2 ± 0.6
silane → F[SiH3].[SiH3]Cl   40.1 ± 0.3   3.5 ± 0.3